Calculated reactions (gas phase, no zero-point energy; from a machine-learned potential, ±0.03 eV)

Start: CN(CF)CNCF
→ C=NCN(C)CF.F: Ea = 1.85 eV  (loss of hydrogen fluoride)
→ C=NCF.CNCF: Ea = 2.26 eV

Start: C/C=C(\F)C1N=CCCO1
→ C=C/N=C/C(F)=C/C.C=O: Ea = 2.13 eV  (retro-[4+2] cycloaddition)
→ C=C/C=N\C(O)/C(F)=C/C: Ea = 3.05 eV
→ CC1=C(F)[C@H]2N[C@@H]1CCO2: Ea = 3.17 eV
→ C/C=C(F)/C=N\CCC=O: Ea = 3.36 eV
→ C1=NCCCO1.CC#CF: Ea = 3.65 eV